[1,3] hydrogen shift, calculated (gas phase, electronic energies; closed-shell steps only; machine-learned potential)

barrier in kcal/mol
- CS(=O)CC(O)(O)c1ccc(N)cc1 → C[S+](O)[CH-]C(O)(O)c1ccc(N)cc1: 58.8 ± 1.0
- CS(=O)(=O)CC(O)(O)CO → CS(=O)(O)=CC(O)(O)CO: 72.9 ± 0.7
- CNC1=CCN1 → C[N-]C1=CC[NH2+]1: 64.3 ± 0.4
- O=N[C@H](Cl)[C@H]1CC[C@H]1CCl → O/N=C(/Cl)[C@H]1CC[C@H]1CCl: 66.2 ± 0.7
- CN(C)C(O)(O)CBr → C[NH+](C)C(O)(O)[CH-]Br: 60.8 ± 0.6
- CC(O)(O)CC(=O)O → CC(O)(O)C=C(O)O: 74.4 ± 0.3
- B[C@]1(C)COC[C@@]1(N)CC → [BH3-][C@]1(C)C=[O+]C[C@@]1(N)CC: 10.8 ± 0.7
- CS(=O)(=O)CC(O)(O)Cl → CS(=O)(O)=CC(O)(O)Cl: 69.8 ± 0.6
- CS(=O)(=O)CC(O)O → CS(=O)(O)=CC(O)O: 66.5 ± 0.6
- CCN(SC)C(C)=S → C=C(S)N(CC)SC: 57.9 ± 0.6